Calculated relative energies of isomers, kJ/mol (gas phase, electronic energies; best shapes found; from a machine-learned potential, ±2 kJ/mol)

CC(O)CN(C)[SiH2]S < CCC(N[SiH2]S)OC < COC(C)CN[SiH2]S < COC(C)C[NH2+][SiH2][S-] < CO[C-](C)C[NH2+][SiH2]S
0, 3, 24, 49, 356